Computed barriers and reaction energies (electronic energies, gas phase; reactants and products apart; closed-shell steps only; from a machine-learned potential)

FC[N:2]1CC2CCC2=C1[CH3:1]>>FC[NH+:2]1CC2CC[C-]2C1=[CH2:1]
broken C1-H3; formed N2-H3
Ea = 3.30 ± 0.03 eV, reaction energy 2.43 ± 0.03 eV


C=C1C(=[CH2:3])[NH:4]1.OC1(F)C[C:2]1=[CH2:1]>>C=C1C([CH2:3][C@:2]2([CH3:1])C[C@]2(O)F)=[N:4]1
broken N4-H5; formed C1-H5, C2-C3
Ea = 0.90 ± 0.03 eV, reaction energy -2.08 ± 0.03 eV

C=C1CC1(F)[OH:1].C=C1N[C:2]1=[CH2:3]>>C=C1C[C@]1(F)[O:1][C@@:2]1([CH3:3])NC1=C
broken O1-H4; formed O1-C2, H4-C3
Ea = 1.70 ± 0.03 eV, reaction energy -1.21 ± 0.03 eV


CC[C:2]1=C(C)N1.O=C=C(F)[N:1]=O>>CC[C:2]1([N:1]([O-])C(F)=C=O)[NH+]=C1C
formed N1-C2
Ea = 0.42 ± 0.04 eV, reaction energy -0.59 ± 0.09 eV


Cl[C:1]1=NOC[O:2]1.N#CSC[SH:3]>>N#CSC[S:3]/[C:1](Cl)=N\OC[OH:2]
broken C1-O2, S3-H4; formed C1-S3, O2-H4
Ea = 1.91 ± 0.03 eV, reaction energy -0.61 ± 0.03 eV


C=CC[O:1][NH:2][CH3:3]>>C=CC[OH:1].[NH:2]=[CH2:3]
broken O1-N2, C3-H4; formed O1-H4
Ea = 2.56 ± 0.02 eV, reaction energy -0.76 ± 0.02 eV

C=C[CH2:1][O:2][NH:3]C>>C=C[CH:1]=[O:2].C[NH2:3]
broken C1-H4, O2-N3; formed N3-H4
Ea = 2.76 ± 0.02 eV, reaction energy -1.27 ± 0.02 eV


Br/C=C/C[CH:2]=[CH2:1].C1SC1C([CH3:3])=[NH:4]>>Br/C=C/C[C@@H:2]([CH3:1])[NH:4]C([C@H]1CS1)=[CH2:3]
broken C3-H5; formed C1-H5, C2-N4
Ea = 1.77 ± 0.04 eV, reaction energy -0.81 ± 0.04 eV

C=CC/[CH:1]=[CH:2]/Br.CC(C1CS1)=[NH:3]>>C=CC[CH2:1][C@H:2](Br)/[N:3]=C(\C)[C@@H]1CS1
broken N3-H4; formed C1-H4, C2-N3
Ea = 3.79 ± 0.04 eV, reaction energy -0.97 ± 0.04 eV


FC(=S)C(=[CH2:1])[S:2][CH2:3][CH3:4]>>FC(=S)C([CH3:1])=[S:2].[CH2:3]=[CH2:4]
broken S2-C3, C4-H5; formed C1-H5
Ea = 1.94 ± 0.02 eV, reaction energy 1.04 ± 0.03 eV

C=[C:1](C(F)=[S:4])[S:2][CH2:3]C>>C=[C:1]=C(F)[SH:4].C[CH:3]=[S:2]
broken C1-S2, C3-H5; formed S4-H5
Ea = 2.51 ± 0.03 eV, reaction energy 2.12 ± 0.02 eV

FC(C(SC[CH3:2])=[CH2:1])=[S:3]>>F/C(=C1\SC[CH2:2][CH2:1]1)[SH:3]
broken C2-H4; formed C1-C2, S3-H4
Ea = 2.83 ± 0.02 eV, reaction energy -0.57 ± 0.02 eV

C=C(SC[CH3:1])[C:2](F)=[S:3]>>C=C1SC[CH2:1][C:2]1(F)[SH:3]
broken C1-H4; formed C1-C2, S3-H4
Ea = 3.06 ± 0.02 eV, reaction energy -0.62 ± 0.02 eV

FC(=S)[C:2](SC[CH3:3])=[CH2:1]>>FC(=S)[CH:2]1SC[CH2:3][CH2:1]1
broken C3-H4; formed C1-C3, C2-H4
Ea = 3.79 ± 0.03 eV, reaction energy -0.82 ± 0.02 eV


C[C@H]1CNB[C@:1]1([CH3:2])[OH:3]>>CC1CNB[C:1]1=[CH2:2].[OH2:3]
broken C1-O3, C2-H4; formed O3-H4
Ea = 2.87 ± 0.02 eV, reaction energy 0.41 ± 0.02 eV

C[C@H]1CNB[C@:1]1([CH3:2])[OH:3]>>CC1CNB[C:1]1=[O:3].[CH4:2]
broken C1-C2, O3-H4; formed C2-H4
Ea = 3.43 ± 0.09 eV, reaction energy 0.38 ± 0.02 eV

C[C@@H:1]1CNB[C@@:2]1(C)[OH:3]>>C[CH2:1]CNB[C:2](C)=[O:3]
broken C1-C2, O3-H4; formed C1-H4
Ea = 3.64 ± 0.02 eV, reaction energy 0.11 ± 0.02 eV

C[C@H:1]1C[NH:2][BH:3][C@:4]1(C)[OH:5]>>C[C:1]1=[C:4](C)[BH-:3]([OH:5])[NH2+:2]C1
broken C1-H6, C4-O5; formed N2-H6, B3-O5
Ea = 4.45 ± 0.03 eV, reaction energy -0.43 ± 0.02 eV

C[C@@]1(O)B[NH:3][CH2:2][C@H:1]1C>>CC(O)(B[N:3]=[CH2:2])[CH2:1]C
broken C1-C2, N3-H4; formed C1-H4
Ea = 5.01 ± 0.02 eV, reaction energy 1.04 ± 0.02 eV